Easiest reactions found, calculated (gas phase, electronic energies; products apart; closed-shell steps only; machine-learned potential)

product, barrier, reaction energy (kcal/mol)

From CC(=O)OC[C@H](O)[C@@H](O)[Si](C)(C)C
C[C@]1(O)OC[C@@H]([C@@H](O)[Si](C)(C)C)O1	46.0 ± 0.9	5.7 ± 0.9
CC(=O)O[C@@H](CO)[C@@H](O)[Si](C)(C)C	61.4 ± 0.9	2.6 ± 0.9
C=C(O)OC[C@H](O)[C@@H](O)[Si](C)(C)C	78.6 ± 0.9	30.9 ± 0.9


From CSCC(O)CO
CS/C=C/CO.O	72.0 ± 0.5	15.2 ± 0.5
CSC/C=C\O.O	77.3 ± 0.5	10.9 ± 0.5
C=C(O)CSC.O	79.0 ± 0.5	8.5 ± 0.5
C.O=C(CO)CS	82.1 ± 0.5	7.4 ± 0.5
C=O.CSCCO	100.1 ± 0.5	23.7 ± 0.5
CSCCC(O)O	104.5 ± 0.6	-5.0 ± 0.5
CSC.O=CCO	105.3 ± 0.5	17.3 ± 0.5
CO.CSCC=O	106.5 ± 0.5	19.8 ± 0.5


From CSC[C@H](O)[C@H](O)P(C)C
CS/C=C/C(O)P(C)C.O	69.9 ± 0.7	16.7 ± 0.7
CP(C)CO.CSCC=O	96.6 ± 0.7	19.9 ± 0.7
CSCC(C(O)O)P(C)C	100.4 ± 0.7	-5.1 ± 0.7
CP(C)C=O.CSCCO	103.8 ± 0.7	19.6 ± 0.7


From C#C[C@H](O)[C@@H](O)CCCl
C=C=CO.O=CCCCl	48.0 ± 0.6	17.1 ± 0.6
C=C=CO.O/C=C\CCl	61.1 ± 0.6	24.6 ± 0.7
C#C[C@H](O)[C@@H](O)C=C.Cl	64.0 ± 0.6	20.9 ± 0.6
OC=C=CC(O)CCCl	67.9 ± 0.6	-0.2 ± 0.6
C#C/C=C(/O)CCCl.O	76.9 ± 0.6	5.6 ± 0.6
C=C1O[C@@H]1[C@@H](O)CCCl	79.7 ± 0.6	3.6 ± 0.6


From N=C=CC(N)=S
N#C/C=C(/N)S	22.7 ± 0.4	-11.1 ± 0.4
N=C=CC(=N)S	38.2 ± 0.4	12.1 ± 0.4
N#C/C=C(\[NH3+])[S-]	40.1 ± 0.4	5.8 ± 0.4
N=C=C=C(N)S	51.3 ± 0.4	25.9 ± 0.4
N=C1SC1[C]N	57.4 ± 0.4	41.5 ± 0.4
Nc1ccns1	58.0 ± 0.4	-19.3 ± 0.4


From OCSC1(F)CC=CO1
F.OCSc1ccco1	46.7 ± 0.6	1.6 ± 0.6
C=O.O/C=C\CC(F)=S	54.7 ± 0.6	27.5 ± 0.6
C=O.FC1(S)CC=CO1	55.0 ± 0.6	20.8 ± 0.6
O=C[C@H]1C[C@]1(F)SCO	60.8 ± 0.7	16.3 ± 0.6
O=C/C=C\C(F)SCO	71.9 ± 0.7	8.8 ± 0.6
OC1(F)CC=COCS1	74.9 ± 0.6	0.0 ± 0.6